Isomers, calculated energies in eV (electronic energies, gas phase; best shapes found; ±0.02 eV)

OC1=CCC(S)CC1 < OC1CC=CSCC1 < O[C@H]1CC[C@@H](C=S)C1 < O[C@H]1CC[C@H](C=S)C1 < C=CC(O)C/C=C\S < C=CC(S)C/C=C\O < C=CC(O)CCC=S
0.00, 0.36, 0.39, 0.41, 1.13, 1.15, 1.23

CC1=C=CCOC(=O)C1 < C=C1OCC(C#CC)O1 < C=C=C=CCOC(=C)O
0.00, 0.46, 1.27

C[SiH](O)CC1([SiH3])CC1 < O[SiH2]CCC1([SiH3])CC1 < CC1([SiH3])COC[SiH2]C1 < C=CC([SiH3])C[SiH2]CO < OC[SiH2]CC1([SiH3])CC1 < CCC(=[SiH2])C[SiH2]CO
0.00, 0.49, 1.54, 2.07, 2.23, 2.75

N[C@@H]1C(=O)[C@@H](O)O[C@H]1F < N/C(=C(/O)C=O)C(O)F < N[C@H](C(=O)C=O)[C@@H](O)F
0.00, 0.12, 0.17